Ring closure (ring of 4), calculated (gas phase, no zero-point energy; machine-learned potential, ±0.6 kcal/mol)

(reaction energy, barrier; kcal/mol)
CC(=S)/N=C/C(C)Br>>CC1=N[C@H]([C@H](C)Br)S1  -1.6  21.4
O=NC1=CNOOC1>>C1OONC2ON=C12  12.1  30.0
C=C(F)/C(F)=C(/Cl)CCN>>NCCC1(Cl)CC(F)=C1F  6.2  41.5
C=NC1=C(OC)CCCN1>>COC12CCCNC1=NC2  0.3  43.2
C=CC(=C)C(C)(N)Cl>>CC(N)(Cl)C1=CCC1  9.0  46.6
C=C/C=C(\C)C(C)F>>C[C@H](F)[C@]1(C)C=CC1  9.9  49.9